Computed reactant, transition state and product (gas phase, electronic energies; ±0.5 kcal/mol)

CC[Si](O)(O)C(C)C → CC[Si]([O-])([OH2+])C(C)C ([1,3] hydrogen shift)

Start (Å)
C 2.6 -1.3 -0.7
C 1.1 -1.0 -0.8
Si 0.5 0.3 0.5
O 1.4 1.6 0.2
O 0.7 -0.3 2.0
C -1.3 0.7 0.4
C -2.2 -0.6 0.7
C -1.7 1.3 -0.9
H 3.2 -0.4 -0.8
H 2.9 -2.0 -1.4
H 2.8 -1.7 0.3
H 0.8 -0.6 -1.8
H 0.5 -1.9 -0.7
H 1.3 2.4 0.8
H 1.6 -0.6 2.3
H -1.5 1.4 1.2
H -1.9 -1.0 1.7
H -2.0 -1.3 -0.1
H -3.2 -0.3 0.7
H -1.6 0.6 -1.7
H -1.1 2.2 -1.1
H -2.8 1.6 -0.9

Saddle point (Å), 52.7 kcal/mol above the start
C 2.5 -1.4 -0.8
C 1.0 -1.0 -0.8
Si 0.4 -0.1 0.7
O 1.5 1.4 0.8
O 1.0 -0.4 2.1
C -1.3 0.5 0.5
C -2.3 -0.6 0.6
C -1.5 1.3 -0.8
H 3.1 -0.5 -0.8
H 2.8 -2.0 -1.6
H 2.7 -2.0 0.1
H 0.8 -0.4 -1.7
H 0.4 -1.9 -0.9
H 1.1 2.3 0.9
H 1.7 0.9 1.7
H -1.5 1.2 1.4
H -2.2 -1.2 1.5
H -2.2 -1.3 -0.2
H -3.3 -0.3 0.6
H -1.4 0.7 -1.7
H -0.9 2.2 -0.9
H -2.6 1.7 -0.8

Product (Å), 51.1 kcal/mol from the start
C 2.5 -1.4 -0.8
C 1.0 -1.0 -0.8
Si 0.4 -0.2 0.7
O 1.5 1.5 0.7
O 1.0 -0.6 2.1
C -1.3 0.5 0.5
C -2.3 -0.6 0.6
C -1.5 1.3 -0.8
H 3.1 -0.5 -0.7
H 2.8 -2.0 -1.7
H 2.7 -2.0 0.1
H 0.8 -0.4 -1.7
H 0.4 -1.9 -1.0
H 1.0 2.3 0.8
H 1.8 1.3 1.6
H -1.4 1.2 1.4
H -2.2 -1.2 1.6
H -2.2 -1.3 -0.2
H -3.3 -0.2 0.6
H -1.4 0.7 -1.6
H -0.8 2.1 -0.9
H -2.5 1.7 -0.8

Bond lengths, start to saddle to product (Å; atoms in order): O5-H15 0.96, 1.51, 2.13; O4-H15 3.00, 1.08, 0.98


CC(N)(O)C[SiH3] → C=C(C)N.O[SiH3]

Start (Å)
C -0.4 1.2 1.5
C 0.2 0.2 0.5
N 1.4 0.8 0.0
O 0.3 -1.1 1.0
C -0.8 0.1 -0.7
Si -0.4 -1.3 -1.9
H -1.3 0.8 1.9
H -0.5 2.2 1.1
H 0.3 1.3 2.4
H 2.1 0.9 0.8
H 1.9 0.1 -0.6
H 0.8 -1.1 1.8
H -1.8 -0.1 -0.3
H -0.8 1.0 -1.3
H 1.1 -1.4 -2.1
H -1.0 -1.1 -3.2
H -0.8 -2.6 -1.3

Saddle point (Å), 28.7 kcal/mol above the start
C -0.4 1.0 1.6
C 0.1 0.7 0.3
N 1.4 1.1 0.0
O 0.1 -1.3 0.6
C -0.7 0.4 -0.9
Si -0.3 -1.5 -1.3
H -1.3 0.4 1.8
H -0.7 2.1 1.6
H 0.3 0.9 2.4
H 2.0 1.2 0.8
H 1.8 0.9 -0.8
H 0.8 -1.9 1.0
H -1.8 0.5 -0.6
H -0.5 1.0 -1.7
H 1.2 -1.5 -1.7
H -0.9 -1.4 -2.6
H -0.8 -2.8 -0.9

Product (Å), -9.8 kcal/mol from the start
C -0.9 1.2 1.3
C -0.2 1.3 -0.0
N 1.2 1.3 0.1
O 0.9 -1.8 0.8
C -0.8 1.3 -1.2
Si 0.5 -2.3 -0.7
H -2.0 1.2 1.1
H -0.7 2.2 1.8
H -0.6 0.4 1.9
H 1.6 0.7 0.8
H 1.7 1.2 -0.8
H 0.5 -2.4 1.5
H -1.9 1.4 -1.3
H -0.3 1.3 -2.2
H 1.1 -1.3 -1.6
H -1.0 -2.3 -0.9
H 1.1 -3.6 -1.0

Changing bonds at start, saddle and product (Å; atoms numbered as listed): C2-O4 1.44, 1.99, 3.34; C5-Si6 1.88, 1.97, 3.82; O4-Si6 2.94, 1.89, 1.65